Ring closure (ring of 5), calculated (gas phase, electronic energies; closed-shell steps only; from a machine-learned potential)

(barrier, reaction energy; kcal/mol)
- N=C(CO)C(=O)N=S → [O-]c1ns[nH+]c1CO: 3.5 ± 2.1, -23.9 ± 2.1
- C=C1C=C(C)C=C1C=S → CC1=CC2=CSCC2=C1: 19.4 ± 0.6, -12.8 ± 0.6
- C/C=C(/CCl)C(=O)PNN → CC1C(CCl)=C([O-])P[NH+]1N: 30.6 ± 0.7, 16.6 ± 0.7
- CC1=C(/N=C\Cl)CC=C1 → CC1=C[C@H]2CC1=N[C@H]2Cl: 97.8 ± 0.6, 63.6 ± 0.6